Calculated reactions, lowest barriers found (gas phase, electronic energies; reactants and products apart; closed-shell steps only)

C[C@@]1(N)C2=CO[C@H]1O2
* C[C@]1(N)[C@@H]2O[C][C@H]1O2, energy change -0.97 ± 0.03 eV, barrier 0.03 ± 0.02 eV

CC1(Br)CNCOC1
* Br.CC1=COCNC1, energy change 0.83 ± 0.03 eV, barrier 2.34 ± 0.02 eV
* Br.C=C1CNCOC1, energy change 1.10 ± 0.03 eV, barrier 2.37 ± 0.03 eV
* CC1(CBr)CNCO1, energy change 0.09 ± 0.02 eV, barrier 2.51 ± 0.03 eV
* C=NCC(C)(Br)CO, energy change 0.50 ± 0.02 eV, barrier 2.82 ± 0.02 eV

C=NS/C(CCl)=N/[SiH2]C
* C#N.C[SiH2]NC(=S)CCl, energy change -0.85 ± 0.03 eV, barrier 1.58 ± 0.03 eV
* C=NSC(=C)/N=[SiH]/C.Cl, energy change 1.46 ± 0.03 eV, barrier 2.85 ± 0.09 eV
* C=NS/C(C)=N/[SiH](C)Cl, energy change -1.99 ± 0.03 eV, barrier 3.13 ± 0.03 eV

CCC1=[C-][NH+]=NC1
* CCC1[C]NN=C1, energy change -0.99 ± 0.02 eV, barrier 0.47 ± 0.02 eV
* CCC1=CN=NC1, energy change -2.11 ± 0.02 eV, barrier 2.00 ± 0.02 eV
* CCC1=C=NNC1, energy change 0.57 ± 0.02 eV, barrier 2.83 ± 0.02 eV
* C/C=C1\[C]NNC1, energy change -0.47 ± 0.02 eV, barrier 2.88 ± 0.03 eV

NC1=CP(Br)[C@@H](F)O[C@H]1Br
* NC1=CP(F)[C@H](Br)O[C@H]1Br, energy change -0.14 ± 0.03 eV, barrier 1.57 ± 0.03 eV
* NC(/C=P\Br)=C\Br.O=CF, energy change 0.58 ± 0.03 eV, barrier 1.88 ± 0.03 eV
* N[C@@]1(Br)C=P[C@@H](F)O[C@H]1Br, energy change 1.18 ± 0.03 eV, barrier 1.90 ± 0.03 eV
* NC(/C=P/Br)=C/Br.O=CF, energy change 0.69 ± 0.03 eV, barrier 1.95 ± 0.03 eV
* Br.N=C1C=P[C@@H](F)O[C@H]1Br, energy change 1.79 ± 0.03 eV, barrier 2.11 ± 0.03 eV
* Br.NC1=C(Br)OC(F)P=C1, energy change 1.66 ± 0.03 eV, barrier 2.13 ± 0.03 eV
* N=C1CP(Br)[C@@H](F)O[C@H]1Br, energy change 0.12 ± 0.03 eV, barrier 2.81 ± 0.03 eV
* NC1=COC(F)(Br)P(Br)C1, energy change 0.13 ± 0.03 eV, barrier 3.36 ± 0.09 eV

CCO[C@@H](C)[C@](C)(Cl)C[SiH2]O
* CCOC(C)/C(C)=C/[SiH2]O.Cl, energy change 0.81 ± 0.03 eV, barrier 2.17 ± 0.03 eV
* CCO[C@@H](C)[C@H](C)Cl.C[Si-]=[OH+], energy change 1.41 ± 0.03 eV, barrier 4.91 ± 0.09 eV

CC[C@@]1(Cl)CNN[C@@H]1C
* CCC1=CNNC1C.Cl, energy change 0.75 ± 0.03 eV, barrier 2.50 ± 0.03 eV
* C=NN[C@H](C)[C@@H](Cl)CC, energy change 0.34 ± 0.03 eV, barrier 3.62 ± 0.09 eV

BCOC(CN)C(=C)C
* BC/C(C)=C\CN.C=O, energy change 0.54 ± 0.03 eV, barrier 1.86 ± 0.03 eV
* BCO[C@@H]1CNC[C@@H]1C, energy change -0.16 ± 0.03 eV, barrier 4.59 ± 0.03 eV

CCNC(=O)N=C(C)C
* C=C(C)/N=C(\O)NCC, energy change 0.66 ± 0.03 eV, barrier 1.46 ± 0.03 eV
* CC/N=C(\[O-])[NH+]=C(C)C, energy change 1.16 ± 0.03 eV, barrier 1.88 ± 0.03 eV
* CC/N=C(/O)N=C(C)C, energy change 0.69 ± 0.03 eV, barrier 2.16 ± 0.03 eV
* C=C(C)N=C=O.CCN, energy change 1.18 ± 0.03 eV, barrier 2.19 ± 0.03 eV
* C=C(C)NC(=O)NCC, energy change 0.15 ± 0.03 eV, barrier 2.87 ± 0.03 eV
* C=C.CC(C)=NC(N)=O, energy change 0.96 ± 0.03 eV, barrier 3.79 ± 0.03 eV

CC/C(Cl)=C(/C)C(C)(O)Br
* Br.CC/C(Cl)=C(/C)C(C)=O, energy change 0.25 ± 0.03 eV, barrier 0.84 ± 0.03 eV
* Br.C/C=C(Cl)/C(C)=C(\C)O, energy change 0.63 ± 0.03 eV, barrier 1.34 ± 0.03 eV
* Br.C/C=C(Cl)\C(C)=C(/C)O, energy change 0.65 ± 0.03 eV, barrier 1.58 ± 0.03 eV
* CC[C@@H](Cl)[C@@](C)(Br)C(C)=O, energy change -0.60 ± 0.03 eV, barrier 2.00 ± 0.03 eV
* CC=C=C(C)C(C)(O)Br.Cl, energy change 1.07 ± 0.03 eV, barrier 2.91 ± 0.03 eV
* C=C(Br)/C(C)=C(/Cl)CC.O, energy change 0.64 ± 0.03 eV, barrier 3.21 ± 0.03 eV
* CCC(O)(Cl)/C(C)=C(/C)Br, energy change 0.15 ± 0.03 eV, barrier 3.30 ± 0.03 eV

C[C@@]1(P)COC[C@@H]1Cl
* CC1(P)C=COC1.Cl, energy change 0.58 ± 0.02 eV, barrier 2.47 ± 0.02 eV
* C[C@@]1(P)CO[C@H](Cl)C1, energy change -0.24 ± 0.02 eV, barrier 2.61 ± 0.03 eV
* C=C(C)C(Cl)COP, energy change 0.00 ± 0.02 eV, barrier 3.29 ± 0.02 eV
* C=C(Cl)C(C)(P)CO, energy change 0.27 ± 0.02 eV, barrier 3.69 ± 0.02 eV
* C[C@@H]1COC[C@@]1(P)Cl, energy change -0.01 ± 0.02 eV, barrier 4.55 ± 0.09 eV

C=C(C)N1C=C1.CSCCCP
* C=C(C)/N=C\CPCCCSC, energy change -3.65 ± 0.04 eV, barrier 0.69 ± 0.09 eV
* CSCCCPCC(C)N1C=C1, energy change -1.07 ± 0.04 eV, barrier 2.19 ± 0.04 eV
* CSCC[C@@H](P)C[C@@H](C)N1C=C1, energy change -0.88 ± 0.04 eV, barrier 3.99 ± 0.04 eV